Isomers by computed energy, kcal/mol (electronic energies, gas phase; best shapes found)

C=C=NC#CC#COC  0
C#CN=C=CC#COC  7 ± 1
COC1=C=C[C]N=C=C1  23 ± 1

CC[C@]1(N)C(S)=CC[C@H]1C  0
C=CC(=S)C(N)(CC)CC  16 ± 1
C=CC1(S)NC1(CC)CC  31 ± 1
C=C=C(S)C(N)(CC)CC  32 ± 1

C/N=C/C1=NC[SiH2]S1  0
CN1C=C(S)N=C[SiH2]1  7 ± 1
C/N=C/C1=NC([SiH3])S1  33 ± 1
C/N=C/C(=S)/N=C\[SiH3]  37 ± 1
C/N=C/C(S)=N/C=[SiH2]  49 ± 1

S=C1SN2C=CC=C12  0
[S-]N=C=CC=C=C=[SH+]  35 ± 1
S=C1SN2[C]CC=C12  47 ± 1
S=C1SN2[C]C=CC12  50 ± 1
S=C(S)C1=CC=C=N1  55 ± 2
SC1=C2C=C[C]N2S1  61 ± 1
[S-]C1=C2CC=C=[N+]2S1  69 ± 1

O=C1CCC=C[SiH2]1  0
C=C/C=C\[SiH2]C=O  23 ± 1
CC/C=C\[SiH]=C=O  25 ± 1
O[C@]12CC=C[C@H]1[SiH2]2  27 ± 1
OC1=[SiH]C=CCC1  28 ± 1
C=CC1OC(=C)[SiH2]1  37 ± 1
C=CCCC1=[SiH]O1  40 ± 1

CCC(BOC)NC  0
CC[BH-](/C=[NH+]/C)OC  15 ± 1
CC[BH-](/C=N/C)[OH+]C  22 ± 1